Loss of methylamine, calculated (gas phase, no zero-point energy; products apart; closed-shell steps only; machine-learned potential)

(barrier, reaction energy; kJ/mol)
- CNC(O)(F)P(C)O → CN.CP(O)C(=O)F: 148 ± 2, +30 ± 2
- CN=C=NC(O)NC → CN.CN=C=NC=O: 155 ± 2, +44 ± 2
- CN[C@H]1N[C@@H](C)O[C@H]1C → CN.C[C@H]1C=N[C@@H](C)O1: 212 ± 3, +51 ± 3
- CNC(CS)OC → CN.CO/C=C/S: 271 ± 2, +99 ± 2
- CN[C@H]1C[C@@H](C)CCO1 → CC1C=COCC1.CN: 307 ± 3, +94 ± 3
- C[C@H]1C[C@H](Cl)N[C@@H](SCN)O1 → CN.C[C@H]1C[C@H](Cl)NC(=S)O1: 309 ± 3, +25 ± 3
- COC(N)CCCF → CN.O=CCCCF: 320 ± 2, +42 ± 2
- C=CC(CCN)NC → C=CC(=C)NC.CN: 360 ± 9, +62 ± 2
- CCC(NPCN)SC → CCC(N=P)SC.CN: 375 ± 3, +121 ± 3
- CC(O)(CN)COC=O → CC(=O)COC=O.CN: 387 ± 3, +68 ± 3